[1,3] hydrogen shift: 15 computed examples (electronic energies, gas phase; closed-shell steps only; from a machine-learned potential)

(barrier, reaction energy; kcal/mol)
Sc1ccnc(-c2ccncc2)n1>>S=c1ccnc(-c2ccncc2)[nH]1  29 ± 1  0 ± 1
O=C(CCl)N1CSC1>>[O-]/C(=C\Cl)[NH+]1CSC1  71 ± 1  40 ± 1
CC(C)c1nccc([SiH3])n1>>CC(C)C1=NC=CC(=[SiH2])N1  54 ± 1  29 ± 1
CC(=O)C(C=O)CN>>CC(=O)/C(=C/O)CN  66 ± 1  -4 ± 1
COCc1ncccn1>>CO/C=C1\N=CC=CN1  74 ± 1  26 ± 1
CC(=O)Oc1nccc(C(F)F)n1>>C=C(O)Oc1nccc(C(F)F)n1  76 ± 1  21 ± 1
C/C=N/C(C)=C\C=O>>C=CN/C(C)=C\C=O  71 ± 1  -6 ± 1
CP(C)c1nccc(S)n1>>CP(C)c1nccc(=S)[nH]1  28 ± 1  -3 ± 1
C=NCC(=S)C(C)(C)C>>C=N/C=C(/S)C(C)(C)C  51 ± 1  0 ± 1
CC=C=N/C(C)=C/NO>>CC=C=NC(C)/C=N/O  58 ± 1  -10 ± 1
C=C(C)C(=N)C(C)OC>>C=C(C)/C(N)=C(/C)OC  71 ± 1  7 ± 1
CN/C(C)=N/C=C=N>>C/N=C(\C)NC=C=N  47 ± 1  5 ± 1
C=CNNC(N)=S>>C=CN[NH2+]C(=N)[S-]  49 ± 1  27 ± 1
CCN=C=C=C(F)C(C)=S>>C=C(S)C(F)=C=C=NCC  59 ± 1  3 ± 1
O=C(O)C(=O)C=S>>O=C(O)C(O)=C=S  72 ± 2  4 ± 1